[1,3] shift of a group: 6 computed examples (electronic energies, gas phase; closed-shell steps only; machine-learned potential)

reaction energy, barrier in kJ/mol
COC(Cl)/C(C)=C/N → CO/C=C(/C)C(N)Cl: 11 ± 2, 88 ± 2
FC/[O+]=C/Cl → C=[O+]C(F)Cl: 43 ± 1, 195 ± 2
S=C(Br)C1CS1 → BrC1=CSCS1: -40 ± 2, 204 ± 2
COC(=S)C(C)(O)Cl → CSC(=O)C(C)(O)Cl: -55 ± 2, 215 ± 2
CCC1(C#N)CCS1 → CCC1=C=NSCC1: 180 ± 2, 224 ± 9
CCC(C)(C)C#CSC → CCC(C)(C)C(C)=C=S: -57 ± 3, 263 ± 9